Calculated relative energies of isomers, kJ/mol (gas phase, electronic energies; best shapes found; from a machine-learned potential, ±3 kJ/mol)

isomer,energy
C[C@H]1CC[C@]2(C1)[C@@H](F)[C@@H]2CO,0
C/C=C(CCC)\C(F)=C/CO,16
C=C/C(CCC)=C(\CO)CF,33
C=C[C@]1(CCC)[C@@H](F)[C@@H]1CO,71
C=C[C@@](CF)(CCC)[C@H]1CO1,88